Dissociation, calculated barrier and reaction energy (electronic energies, gas phase; products in contact; closed-shell steps only; from a machine-learned potential)

barrier, reaction energy in kJ/mol
- CO[C@@](C)(CN)[C@@H](N)Br → COC(C)(C=[NH2+])CN.[Br-]: 71 ± 3, +37 ± 3
- CCNC(Cl)(NC)C(=S)CC → CCN/C(=[NH+]/C)C(=S)CC.[Cl-]: 28 ± 3, -33 ± 3
- CCN(C)COC[SiH](C)C → C=[N+](C)CC.C[SiH](C)C[O-]: 311 ± 11, +313 ± 9
- C#CCC#[N+]CO → C#CCC#N.C=[OH+]: 71 ± 2, +8 ± 2
- NC1(Br)CCC(O)=N1 → NC1=[N+]=C(O)CC1.[Br-]: 31 ± 2, -4 ± 3